Computed barriers for different R in [R]C=C[N+](=O)[O-] with acetaldehyde enolate (addition) (electronic energies, gas phase; relative to the pair in contact; lowest routes found; ±3 kJ/mol)

R = chloromethyl: C=C[O-].O=[N+]([O-])/C=C/CCl → C=COC(C=[N+]([O-])[O-])CCl

| R | barrier relative to R = H (kJ/mol) | reaction energy (kJ/mol) |
|---|---|---|
| 4-fluorophenyl | -5 | -36 |
| chloromethyl | -5 | -45 |
| trifluoromethyl | -4 | -79 |
| H | 0 | -38 |
| hydroxymethyl | 2 | -11 |
(R = H: 17 kJ/mol)